Computed reactions, easiest found (electronic energies, gas phase; products apart, ions in contact; closed-shell steps only)

reaction, barrier, reaction energy (kcal/mol)
C/N=C/[C@]1(C)C[C@@]1(C)O>>C/N=C/C(C)(C)C(C)=O  68.0 ± 0.6  -20.1 ± 0.6
C/N=C/[C@]1(C)C[C@@]1(C)O>>C=C1CC1(C)/C=N/C.O  79.1 ± 0.6  +23.7 ± 0.6
C/N=C/[C@]1(C)C[C@@]1(C)O>>C/N=C/C1(C)C=C1C.O  80.8 ± 0.6  +33.9 ± 0.6
C/N=C/[C@]1(C)C[C@@]1(C)O>>C.C/N=C/C1(C)CC1=O  94.3 ± 0.6  +23.9 ± 0.6
CN1CNN=C1C(C)(C)Br>>CN1C=[NH+][N-]C1C(C)(C)Br  63.7 ± 0.7  +23.4 ± 0.7
CN1CNN=C1C(C)(C)Br>>CN1CN=[NH+][C-]1C(C)(C)Br  65.4 ± 0.7  +26.9 ± 0.7
CNC#CC=N>>CN=C=C=CN  44.4 ± 0.4  -2.3 ± 0.4
CNC#CC=N>>CN1C=C1C=N  73.6 ± 0.4  +35.0 ± 0.4
C/C(=C/CN)OC#N>>C#N.CC(=O)/C=C/N  43.9 ± 0.6  -12.2 ± 0.6
C/C(=C/CN)OC#N>>C=C=CCN.N=C=O  45.1 ± 0.6  +5.4 ± 0.6
C/C(=C/CN)OC#N>>CC(=O)C(C#N)CN  58.2 ± 0.6  -30.7 ± 0.6
C/C(=C/CN)OC#N>>C=C=CCN.N#CO  61.4 ± 0.6  +30.1 ± 0.6
C/C(=C/CN)OC#N>>C/C(=[C-]/C[NH3+])OC#N  63.6 ± 0.6  +59.4 ± 0.6
CC1NC(=N)[BH-]1[O+]1OC(C)C1=O>>C[C@H](BOC(=O)[C@H](C)[O-])[NH+]=C=N  9.4 ± 2.2  -29.1 ± 2.2
O/C(S)=C(\Cl)C#CCl>>OC(=S)C(Cl)=C=CCl  30.0 ± 0.6  -12.9 ± 0.6
O/C(S)=C(\Cl)C#CCl>>O.S=C=C(Cl)C#CCl  46.5 ± 0.6  +23.8 ± 0.6
CCCC(O)SC(=S)CF>>CCCC=O.FCC(=S)S  48.4 ± 0.7  +15.3 ± 0.7
CCCC(O)SC(=S)CF>>CCC[C@H]1O[C@@](S)(CF)S1  49.5 ± 0.8  +12.8 ± 0.7
CCCC(O)SC(=S)CF>>CCCC(O)=S.FCC=S  58.9 ± 0.7  +15.6 ± 0.7
CCCC(O)SC(=S)CF>>CCCC(O)S.FC=C=S  77.5 ± 0.7  +42.6 ± 0.7
CCCC(O)SC(=S)CF>>CC/C=C/SC(=S)CF.O  79.3 ± 0.7  +12.7 ± 0.7
CCCC(O)SC(=S)CF>>CCC.O=CSC(=S)CF  95.0 ± 0.7  +17.6 ± 0.7
C=C(C=O)CP>>CC1(C=O)CP1  54.5 ± 0.4  -5.3 ± 0.4
C=C(C=O)CP>>OC1C/C1=C/P  63.1 ± 2.0  +34.0 ± 0.4
C=C(C=O)CP>>C=C1COPC1  67.5 ± 2.1  -12.5 ± 0.4
CC(Cl)CC(O)(O)S>>CC(Cl)CC(=O)O.S  36.4 ± 0.6  -5.0 ± 0.6
CC(Cl)CC(O)(O)S>>CC(Cl)CC(O)=S.O  38.9 ± 0.6  +4.2 ± 0.6
CC(Cl)CC(O)(O)S>>CC(Cl)CC(=O)S.O  44.4 ± 0.6  +1.8 ± 0.6
CC(Cl)CC(O)(O)S>>CC(Cl)C=C(O)O.S  49.2 ± 0.6  +18.6 ± 0.6
CC(Cl)CC(O)(O)S>>C=CCC(O)(O)S.Cl  57.7 ± 0.6  +22.0 ± 0.6
CC(Cl)CC(O)(O)S>>C/C=C\C(O)(O)S.Cl  61.0 ± 0.6  +23.5 ± 0.6
CC(Cl)CC(O)(O)S>>CCC(Cl)C(O)(O)S  65.5 ± 0.6  +1.7 ± 0.6
CC(Cl)CC(O)(O)S>>CC(C)Cl.OC(O)=S  76.2 ± 0.6  +2.2 ± 0.6
C=NNSC1CO1>>CN=N.S=C1CO1  48.6 ± 0.5  +11.0 ± 0.5
C=NNSC1CO1>>C=NNSCC=O  53.9 ± 2.1  -23.8 ± 0.5
C=NNSC1CO1>>N=NCCOC=S  55.4 ± 0.5  -24.5 ± 0.5
C=NNSC1CO1>>N=NCOCC=S  61.2 ± 0.6  -9.1 ± 0.5
C=NNSC1CO1>>C=O.[CH]SNN=C  66.5 ± 0.5  +48.4 ± 0.5
CNCO[C@H](Br)[C@@]1(C)CO1>>C=NC.C[C@]1([C@H](O)Br)CO1  40.4 ± 0.7  +14.5 ± 0.7
CNCO[C@H](Br)[C@@]1(C)CO1>>C=C(CO)C(Br)OCNC  60.0 ± 0.7  -8.1 ± 0.7
CNCO[C@H](Br)[C@@]1(C)CO1>>CNCO[C@H](Br)[C@H](C)C=O  68.8 ± 2.1  -15.5 ± 0.7
CNCO[C@H](Br)[C@@]1(C)CO1>>CNCO/C(Br)=C(\C)CO  69.0 ± 0.7  -3.1 ± 0.7
CNCO[C@H](Br)[C@@]1(C)CO1>>C/[NH+]=C/OCC1(C)CO1.[Br-]  72.9 ± 0.8  +22.4 ± 0.8
CC(C)C#COC(=N)PS>>CC(C)C#COC(N)=[PH]=S  11.9 ± 0.7  +6.7 ± 0.7